Calculated reaction energies (electronic energies, gas phase; products apart; ±3 kJ/mol)

product, reaction energy (kJ/mol)

# C=C=C(CC=O)SN
C=C=C1CC(O)NS1	-26
CC1=C(CC=O)S1=N	123
C#CC(=S)CC=O.N	48  (loss of ammonia)
C=C=C(/C=C/O)SN	29  ([1,3] hydrogen shift)

# C=C(N)[C@H]1C[C@H](Cl)C(=S)O1
NC1=CCC(Cl)C(=O)SC1	-21  ([3,3] sigmatropic shift)
C=C1N[C@@]2(S)O[C@@H]1C[C@@H]2Cl	33
CC(=[NH2+])C1CC(Cl)=C([S-])O1	180  ([1,5] hydrogen shift)
C=C(N)C1C=CC(=S)O1.Cl	51  (loss of hydrogen chloride)
CC(=N)[C@H]1C[C@H](Cl)C(=S)O1	-8  ([1,3] hydrogen shift)
C=C(N)C(=O)CC(Cl)C=S	38
N=C1C[C@@]2(S)O[C@@H]1C[C@@H]2Cl	2
C=C(N)C(O)CC(Cl)=C=S	128

# C=C(NO)C(C)(F)OC(C)C
C/C(=[NH+]\[O-])C(C)(F)OC(C)C	-21  ([1,4] hydrogen shift)